Calculated start, saddle point and product (gas phase, no zero-point energy; from a machine-learned potential, ±2 kJ/mol)

CSN1NC1=C=C=O → CS.O=C=C=C1N=N1 (loss of methanethiol)

Start (Å)
C -1.9 1.3 -1.4
S -0.2 0.8 -1.2
N -0.5 -0.4 0.0
N 0.0 -0.0 1.5
C 0.6 -0.9 0.6
C 1.7 -1.6 0.4
C 2.8 -2.0 1.0
O 3.7 -2.4 1.5
H -2.5 0.5 -1.7
H -1.9 2.1 -2.2
H -2.3 1.8 -0.5
H 0.5 0.9 1.5

Saddle point (Å), 175 kJ/mol above the start
C -1.8 1.4 -1.1
S -0.2 0.6 -1.2
N -0.6 -0.7 -0.2
N -0.1 -0.1 1.2
C 0.6 -1.0 0.6
C 1.7 -1.7 0.4
C 2.8 -1.9 1.1
O 3.8 -2.3 1.6
H -2.5 0.9 -1.6
H -1.7 2.4 -1.5
H -2.1 1.5 -0.0
H 0.3 1.0 0.2

Product (Å), 42 kJ/mol from the start
C -0.6 1.7 -0.8
S -0.4 0.5 -2.2
N -1.1 -2.3 -0.4
N -1.6 -1.8 0.7
C -0.2 -1.7 0.5
C 1.0 -1.3 0.8
C 1.6 -0.7 1.8
O 2.3 -0.1 2.5
H -1.5 2.2 -1.0
H 0.2 2.4 -0.8
H -0.6 1.2 0.2
H 0.9 0.1 -1.8

Changing bonds at start, saddle and product (Å; atoms numbered as listed): S2–N3 1.71, 1.73, 3.42; N4–H12 1.03, 1.56, 3.96; S2–H12 2.76, 1.52, 1.34